Computed reactions and their energies (gas phase, electronic energies; products apart; closed-shell steps only; ±0.6 kcal/mol)

reaction, reaction energy (kcal/mol)
CC(CN)OC[SiH2]O >> C[C@H](CN)O[Si@H](C)O  -52.5
CC(CN)OC[SiH2]O >> C[C@H]1OC[Si@@H](O)[C@H]1N.[H][H]  15.9
CC(CN)OC[SiH2]O >> CC(CN)[O+](C)[SiH2][O-]  19.1
CC(CN)OC[SiH2]O >> COC(C)CN.O=[SiH2]  45.4
CC(CN)OC[SiH2]O >> CC(C)OC[SiH](N)O  -32.4
CN1CC2(F)S[SiH2]C=C2CO1 >> CN1C=C2S[SiH2]C=C2CO1.F  5.9
CN1CC2(F)S[SiH2]C=C2CO1 >> C=NCC1(F)S[SiH2]C=C1CO  -19.4
CN1CC2(F)S[SiH2]C=C2CO1 >> CN1Cc2s[siH]cc2CO1.F  23.0
CN1CC2(F)S[SiH2]C=C2CO1 >> C[NH+]1CC2(F)S[SiH2]C=C2[CH-]O1  57.0
CN1CC2(F)S[SiH2]C=C2CO1 >> C/N=C/C1(F)S[SiH2]C=C1CO  -21.8
CNNCC#CC=C=S >> CN[NH+]1CC#CC=C1[S-]  33.6
CNNCC#CC=C=S >> C=C=CC=C=S.CN=N  10.4
CNNCC#CC=C=S >> CNNC=C=C=CC=S  -6.5
CC#CNC1=CC(C)C1 >> C=C(/C=C/C)NC#CC  -9.8
CC#CNC1=CC(C)C1 >> CC1=CN=C2C[C@H](C)[C@@H]12  -31.6
CC#CNC1=CC(C)C1 >> CC#CN=C1CC(C)C1  -8.2
CC#CNC1=CC(C)C1 >> C.CC#CNC1=CC=C1  57.0